Calculated relative energies of isomers, kJ/mol (gas phase, electronic energies; best shapes found; machine-learned potential)

C/N=C(\N=C/C1CO1)NC < CNC(=N/C=C1\CO1)NC < C/N=C(\[N-]/C=C1\CO1)[NH2+]C
0, 48 ± 3, 187 ± 3

CSC1=C(S)C[SiH2]C1[SiH3] < CS[C@H]1C(=S)C[SiH2][C@H]1[SiH3] < C[SiH2]C([SiH3])C(=C=S)SC
0, 6 ± 3, 83 ± 3

O=C1C[C@]2(S)CCC[C@H]1O2 < C[C@]1(O)[C@H]2CC[C@@H]1C(=S)O2 < CC(=O)C1CCCC(=S)O1 < CC(=O)/C=C/CCC(=O)S < C=C1O[C@]2(S)CCC[C@H]1O2 < CC(=O)C(=O)CCCC=S < C/C1=C/CCCC(=O)SO1 < CC(=O)C(O)CCC=C=S < C[C@]1(O)SC2=CCC[C@@H]1O2 < CC(=O)C1=[O+]C([S-])CCC1
0, 9 ± 3, 25 ± 3, 27 ± 3, 55 ± 3, 70 ± 3, 93 ± 3, 111 ± 3, 154 ± 3, 231 ± 9

CC(C)(F)[SiH](N)O < CC(C)(F)O[SiH2]N < CC(C)(F)[SiH2]ON < CC(C)(F)[SiH2]NO < CC(C)(F)[SiH-]O[NH3+]
0, 24 ± 2, 317 ± 2, 370 ± 2, 509 ± 2

CC1=CC(C)C(C)=C1 < C=C/C=C(C)\C=C\C < CC#C/C(C)=C\CC < CC=C=C(C)/C=C/C < C=CC1=C(C)C1CC
0, 71 ± 1, 124 ± 1, 128 ± 1, 205 ± 1

CC/C(=C/P1OC[SiH2]1)CF < CCC(/C=P\OC[SiH3])=C/F < CCC(/C=P\[SiH2]C=O)CF < CCC(/C=P/OC[SiH3])=C\F < CCC(/C=P/[SiH2]CO)=C\F < CCC(/C=P\[SiH2]CO)=C\F < CCC(=C=P[SiH2]CO)CF < CCC(/C=P\OC=[SiH2])CF
0, 22 ± 3, 25 ± 3, 31 ± 3, 34 ± 3, 49 ± 3, 51 ± 3, 118 ± 3